Substituent effects on [R]C=C=C with nitrone ([3+2] cycloaddition), computed (electronic energies, gas phase; relative to separate molecules; lowest routes found; ±3 kJ/mol)

R = methoxymethyl: C=C=CCOC.C=[N+](C)[O-] → C=C1CN(C)OC1COC

barrier, reaction energy (kJ/mol)
- 2-oxopropyl  58  -185
- silyl  45  -151
- methoxymethyl  57  -178
- carboxymethyl  50  -182
- dimethylamino  34  -192
- trifluoromethoxy  56  -215